Calculated barriers (gas phase, no zero-point energy; relative to separate molecules; closed-shell steps only; machine-learned potential)

product, barrier (kJ/mol)

From CC(P)C1=[S+][BH2-]1.NOC1=C2CC21
C[C@@H](P[C@H]1CC=C1ON)C1=[S+][BH2-]1	82 ± 4

* * *

From CC(C)CCPO
CC(C)CC=P.O	269 ± 2
CCC(C)C.O=P	301 ± 2
CC1CCP(O)C1.[H][H]	367 ± 2
C=PO.CC(C)C	369 ± 9
C=CPO.CCC	441 ± 2